Loss of water: 6 computed examples (electronic energies, gas phase; products apart; closed-shell steps only; ±0.7 kcal/mol)

reaction energy in kcal/mol
- B/C=N/NC(O)NC#N → B/C=N/N=C/NC#N.O: 11.5
- C=C[C@](O)(C#N)[C@H](F)[C@@H](O)Br → C=CC(O)(C#N)/C(F)=C\Br.O: 23.2
- B/C=N/NC(O)NC#N → B/C=N/N/C=N/C#N.O: 8.5
- CCC/C(=C(\O)CC)N(C)C → CC=C=C(CCC)N(C)C.O: 23.9
- CC1(O)CC=NC1 → C=C1CC=NC1.O: 16.3
- C=CC(CN)N/C=C\CO → C=C=CNC(C=C)CN.O: 27.5